Calculated relative energies of isomers, kcal/mol (gas phase, electronic energies; best shapes found; ±0.6 kcal/mol)

COCC1[BH2-][N+](S)=CO1  0
B[C@@H]1COC[C@@H](NS)O1  19
BC(CO)OC(=C)NS  30
BC(O)COC/C=N/S  31
BC(COC)O/C=N/S  32
BC(O)COC/C=N\S  34

CC(=O)CS(N)(=O)=O  0
C/C(O)=C/S(N)(=O)=O  4
C=C(O)CS(N)(=O)=O  10
C/C(O)=C\S(N)(=O)=O  11
CC(=O)CS(=N)(=O)O  27
CC(=O)C=S(N)(=O)O  34
C=S(N)(=O)OC(C)=O  40

C[C@@]1(O)CC[C@H](S)C1  0
CC1(C)CCCSO1  12
CCC(C)(C)OC=S  12
CC(C)(O)CCC=S  15
CC(C)(O)C/C=C/S  15

C/C(=C\N)N(S)C=O  0
C[C@@H]1[C@H](N)OC=[N+]1[S-]  3
C/C(=N\S)C(N)C=O  4
C=C1C(N)OCN1S  11